Isomers by computed energy, eV (gas phase, electronic energies; best shapes found; ±0.02 eV)

| isomer | energy |
|---|---|
| NC(=O)CC(=O)F | 0.00 |
| C=C(N)OC(=O)F | 1.12 |
| C=C1NC(O)(F)O1 | 1.94 |

---

| isomer | energy |
|---|---|
| C=NC/C(CO)=C(\F)S | 0.00 |
| CN1CC1(CO)C(F)=S | 0.19 |
| C=[NH+]C/C(CO)=C(\F)[S-] | 0.73 |